Calculated barriers (gas phase, no zero-point energy; relative to separate molecules; ±0.8 kcal/mol)

reaction, barrier (kcal/mol)
CC1N/C1=C/Cl.CSC(N)C=N>>CS[C@@H](N)[C@H](N)[C@@H](Cl)C1=N[C@H]1C  17
CC1N/C1=C/Cl.CSC(N)C=N>>CS/C(N)=C/N[C@@]1(CCl)N[C@@H]1C  37
O=c1nc(O)occ1Cl>>O=c1[nH]c(=O)c(Cl)co1  35
O=c1nc(O)occ1Cl>>O=C=NC(=O)/C(Cl)=C\O  53
O=c1nc(O)occ1Cl>>N#CO.O=C=C(Cl)C=O  61
O=c1nc(O)occ1Cl>>C#CCl.O=C=NC(=O)O  69
CC/C(CNO)=C(/C)C(N)=S>>C/C=C(CNO)\C(C)=C(\N)S  33
CC/C(CNO)=C(/C)C(N)=S>>CC/C(CNO)=C(/C)C(=N)S  39
CC/C(CNO)=C(/C)C(N)=S>>CC/C(C=N)=C(/C)C(N)=S.O  60
CC/C(CNO)=C(/C)C(N)=S>>CC[C@@H](CNO)[C@@]1(C)SC1=N  62
CC(C)(C)/[O+]=C/COC(F)(F)F>>CC(C)C/[O+]=C/COC(F)(F)F  30
CC(C)(C)/[O+]=C/COC(F)(F)F>>CC(C)(C)O[C]C[OH+]C(F)(F)F  64